Lowest calculated barriers found (gas phase, no zero-point energy; reactants and products apart; closed-shell steps only; machine-learned potential)

reaction, reaction energy, barrier (kcal/mol)
COC(=O)CCO.[SiH4] >> COC(=O)CCO[SiH3].[H][H]  -14.3 ± 0.6  41.2 ± 0.6
COC(=O)CCO.[SiH4] >> COC(CCO)O[SiH3]  -21.7 ± 0.6  43.0 ± 0.6
COC(=O)CCO.[SiH4] >> CO[SiH3].O=CCCO  -9.5 ± 0.6  50.0 ± 0.6
O=C(CBr)OCOc1ccccc1 >> C=O.O=C(CBr)Oc1ccccc1  18.2 ± 0.9  70.8 ± 0.9
O=C(CBr)OCOc1ccccc1 >> O=C=CBr.OCOc1ccccc1  41.0 ± 0.9  79.1 ± 0.9
O=C(CBr)OCOc1ccccc1 >> BrC[C@@]12OCOC3=C[C@@H]1C=C[C@H]3O2  73.7 ± 1.0  83.0 ± 1.0
CC(=O)OCC=O.O >> CC(=O)OCC(O)O  -13.4 ± 0.3  30.8 ± 0.3
CC(=O)OCC=O.O >> CC(O)(O)OCC=O  1.2 ± 0.3  43.1 ± 0.3
CC(=O)OCC=O.O >> CC(=O)O.O=CCO  0.0 ± 0.3  45.1 ± 0.3
CCC1(N)CSN1 >> CCC(=N)CSN  -9.5 ± 0.5  43.5 ± 0.5
CCC1(N)CSN1 >> C=S.CCC(=N)N  3.9 ± 0.5  47.3 ± 0.5
CNC(=O)N(C)CCl >> C=NC.CNC(=O)Cl  26.6 ± 0.6  40.3 ± 0.6
CNC(=O)N(C)CCl >> C/N=C(/O)N(C)CCl  20.7 ± 0.6  49.8 ± 0.6
CNC(=O)N(C)CCl >> C/N=C(\[O-])[NH+](C)CCl  33.8 ± 0.6  50.9 ± 0.6
CNC(=O)N(C)CCl >> CN/C(=N\CCl)OC  20.5 ± 0.6  74.8 ± 0.6
CNC(=O)N(C)CCl >> C[NH+](C)/C([O-])=N/CCl  26.7 ± 0.6  89.2 ± 0.6
CNC(=O)N(C)CCl >> C/N=C\Cl.CN[C]O  64.6 ± 0.6  92.3 ± 0.6
BC.COC(=O)CN(C)C >> CBOC(CN(C)C)OC  -40.2 ± 0.7  2.3 ± 0.7
NO[C@@H]1NCN(O)[C@@H]1C=O >> NO[C@@H]1NCN2O[C@@H](O)[C@H]12  7.5 ± 0.7  50.3 ± 0.7
NO[C@@H]1NCN(O)[C@@H]1C=O >> NOC1NCN=C1C=O.O  -28.8 ± 0.7  52.1 ± 0.7
NO[C@@H]1NCN(O)[C@@H]1C=O >> O[C@H]1NO[C@@H]2NCN(O)[C@H]12  -10.3 ± 0.7  53.5 ± 0.7
NO[C@@H]1NCN(O)[C@@H]1C=O >> NO.O=CC1C=NCN1O  14.4 ± 0.7  57.5 ± 0.7
NO[C@@H]1NCN(O)[C@@H]1C=O >> NO[C@@H]1NC=N[C@@H]1C=O.O  -35.8 ± 0.7  58.7 ± 0.7
COC(=O)c1ccc(C)o1 >> COC(=O)C=C=CC(C)=O  27.6 ± 0.5  91.4 ± 0.4
COC(=O)c1ccc(C)o1 >> COC(=O)C#CCC(C)=O  34.4 ± 0.4  103.2 ± 0.5